Calculated reaction path (electronic energies, gas phase; ±0.6 kcal/mol)

CC(=O)N=C=CCCO → C/C(O)=N/C1=CCCO1

Reactant (Å):
C 2.3 1.8 -1.7
C 1.5 1.1 -0.7
O 1.9 0.5 0.2
N 0.1 1.3 -0.8
C -0.7 0.4 -0.7
C -1.5 -0.6 -0.6
C -2.0 -1.2 0.8
C -0.8 -1.5 1.7
O -0.2 -0.3 2.1
H 3.3 1.6 -1.6
H 1.9 1.5 -2.7
H 2.1 2.9 -1.7
H -1.9 -1.1 -1.5
H -2.7 -0.4 1.3
H -2.6 -2.1 0.6
H -1.2 -1.9 2.6
H -0.2 -2.2 1.3
H 0.6 -0.2 1.5

Transition state (Å), 10 kcal/mol above it:
C 2.3 1.9 -1.5
C 1.5 1.0 -0.7
O 1.9 0.4 0.3
N 0.1 1.0 -0.9
C -0.7 0.2 -0.4
C -1.7 -0.6 -0.5
C -2.1 -1.4 0.7
C -0.9 -1.3 1.6
O -0.3 -0.1 1.4
H 3.3 1.4 -1.6
H 1.9 2.0 -2.5
H 2.4 2.8 -1.0
H -2.2 -0.8 -1.5
H -2.9 -0.8 1.2
H -2.4 -2.4 0.5
H -1.1 -1.5 2.7
H -0.2 -2.1 1.3
H 0.7 -0.1 1.2

Product (Å), at -18 kcal/mol:
C 2.3 2.0 -1.5
C 1.4 1.1 -0.6
O 2.1 0.8 0.5
N 0.3 0.7 -1.0
C -0.5 -0.1 -0.2
C -1.7 -0.7 -0.5
C -2.2 -1.4 0.7
C -1.0 -1.5 1.6
O -0.1 -0.4 1.1
H 3.2 1.4 -1.8
H 1.7 2.2 -2.4
H 2.5 2.9 -0.9
H -2.2 -0.5 -1.5
H -3.1 -0.9 1.1
H -2.6 -2.4 0.4
H -1.2 -1.3 2.6
H -0.5 -2.4 1.4
H 1.5 0.2 1.1

Bond lengths, start to saddle to product (Å; atoms in order): O9–H18 0.97, 1.01, 1.75; O3–H18 1.96, 1.58, 0.97; C5–O9 2.92, 1.86, 1.40